Calculated reaction path (electronic energies, gas phase; from a machine-learned potential, ±3 kJ/mol)

CCC(N)=C=C=COC#N → C#C/C(N=C=O)=C(\N)CC ([3,3] sigmatropic shift)

18
reactant, positions in Å
C 0.2 -2.2 1.1
C -0.5 -0.9 1.1
C 0.5 0.3 0.9
N 1.5 0.4 1.9
C 0.5 1.0 -0.2
C 0.4 1.6 -1.3
C 0.2 2.2 -2.4
O -0.9 1.8 -3.3
C -1.6 0.8 -2.8
N -2.3 -0.0 -2.5
H 0.9 -2.3 1.9
H -0.6 -3.0 1.2
H 0.7 -2.4 0.1
H -1.0 -0.7 2.1
H -1.2 -0.8 0.4
H 2.0 1.2 1.9
H 1.2 0.1 2.8
H 0.7 3.0 -2.9

18
transition state, 96 kJ/mol above the reactant
C -0.0 -2.4 1.1
C -0.7 -1.0 0.9
C 0.3 0.1 0.6
N 1.3 0.2 1.5
C 0.2 0.9 -0.4
C 0.7 1.9 -1.1
C 0.6 2.7 -2.1
O -0.8 2.1 -3.1
C -1.3 1.1 -2.5
N -1.4 0.3 -1.7
H 0.7 -2.4 2.0
H -0.8 -3.2 1.3
H 0.5 -2.7 0.2
H -1.2 -0.8 1.8
H -1.4 -1.1 0.1
H 1.9 1.0 1.5
H 1.1 -0.1 2.5
H 0.9 3.5 -2.6

18
product, -164 kJ/mol relative to the reactant
C -0.2 -2.3 0.7
C -0.9 -1.0 1.0
C 0.1 0.2 0.6
N 1.0 0.5 1.6
C 0.0 0.8 -0.6
C 0.9 1.9 -0.9
C 1.7 2.8 -1.2
O -1.5 1.0 -3.8
C -1.2 0.7 -2.7
N -0.9 0.4 -1.6
H 0.7 -2.4 1.3
H -0.9 -3.1 1.0
H 0.0 -2.5 -0.3
H -1.1 -0.9 2.0
H -1.8 -0.9 0.4
H 1.5 1.3 1.4
H 0.7 0.3 2.5
H 2.3 3.6 -1.4

Changing bonds at start, saddle and product (Å; atoms numbered as listed): C7-O8 1.42, 1.84, 4.46; C5-N10 3.73, 2.18, 1.41